Computed reactions, easiest found (electronic energies, gas phase; products apart; ±3 kJ/mol)

reaction, barrier, reaction energy (kJ/mol)
NCCC(=O)O/N=C/CCl >> N#CCCl.NCCC(=O)O  164  -128
NCCC(=O)O/N=C/CCl >> OC1(O/N=C/CCl)CCN1  245  88
NCCC(=O)O/N=C/CCl >> NCCC(=O)ON/C=C/Cl  281  44